Loss of ketene, calculated reaction energy and barrier (electronic energies, gas phase; products apart; closed-shell steps only; machine-learned potential, ±0.6 kcal/mol)

reaction energy, barrier in kcal/mol
- [BH3-][O+](C(C)=O)C(=O)CCl → C=C=O.[BH3-]/[O+]=C(/O)CCl: +20.5, 23.9
- C#COC1(CC)CNNC1 → C=C=O.CCC1=CNNC1: -15.8, 37.0
- C=C(C)C(C)(F)C(=C)O → C=C(C)C(C)F.C=C=O: +17.2, 98.3
- C=C(O)OC1=NC1=O → C=C=O.O=C1NC1=O: +0.1, 26.3
- C=C(C)C(C)(F)C(=C)O → C=C=O.CC(C)=C(C)F: +14.9, 43.0
- CC(N)(C=C=O)CCO → C=C=O.CC(=N)CCO: +11.8, 55.7
- C=C(O)OC1=NC1=O → C=C=O.O=C1N=C1O: +5.7, 48.6
- C#COC1(CC)CNNC1 → C=C=O.CC=C1CNNC1: -10.3, 31.6